Calculated reaction energies (gas phase, electronic energies; reactants and products apart; closed-shell steps only; ±0.7 kcal/mol)

CC1=[N:1][C@@H](C)[C@@]2(C)[NH:2][C@H:3]2[S:4]1>>CC([NH:1][C@@H](C)[C@@]1(C)[N:2]=[CH:3]1)=[S:4]
broken N2–H5, C3–S4; formed N1–H5
reaction energy 15.4 kcal/mol

CC1=N[C@@H](C)[C@:1]2([CH3:2])[C@H](S1)[NH:3]2>>CC1=N[C@@H](C)[C:1](=[CH2:2])[C@@H]([NH2:3])S1
broken C1–N3, C2–H4; formed N3–H4
reaction energy -7.9 kcal/mol

CC1=N[C@@H](C)[C@@]2(C)[NH:1][C@H:2]2[S:3]1>>C/C(=N/[C@@H](C)[C@@]1(C)[N:1]=[CH:2]1)[SH:3]
broken N1–H4, C2–S3; formed S3–H4
reaction energy 27.2 kcal/mol

CC1=N[C@@H:1](C)[C@@:2]2(C)N[C@H:3]2[S:4]1>>CC(/N=[CH:1]/C)=[S:4].C[C:2]1=[CH:3]N1
broken C1–C2, C3–S4
reaction energy 77.7 kcal/mol

C/C(=C(\C#N)CC[OH:3])[CH:2]=[CH2:1]>>CC1=C(C#N)CC[O:3][CH2:1][CH2:2]1
broken O3–H4; formed C1–O3, C2–H4
reaction energy -7.0 kcal/mol

C=C/C(C)=C(\CC[OH:3])[C:1]#[N:2]>>C=C/C(C)=C1\CC[O:3][C:1]1=[NH:2]
broken O3–H4; formed C1–O3, N2–H4
reaction energy -2.8 kcal/mol

C/[C:3](=C(\C#N)[CH2:4]CO)[CH:2]=[CH2:1]>>C[C:3]1(/C(C#N)=[CH:4]\CO)[CH2:1][CH2:2]1
broken C4–H5; formed C1–C3, C2–H5
reaction energy 12.9 kcal/mol

C=C/C(C)=C(/C#N)[CH2:1][CH2:2][OH:3]>>C=C/C(C)=C(/C#N)[CH3:1].[CH2:2]=[O:3]
broken C1–C2, O3–H4; formed C1–H4
reaction energy 19.3 kcal/mol

CC1CNC[CH2:3][N:2]1[NH:1]C>>CC1CNC[CH:3]=[N:2]1.C[NH2:1]
broken N1–N2, C3–H4; formed N1–H4
reaction energy -4.1 kcal/mol

CC1CNCC[N:3]1[NH:2][CH3:1]>>CC1CNCC[NH:3]1.[CH2:1]=[NH:2]
broken C1–H4, N2–N3; formed N3–H4
reaction energy -0.7 kcal/mol

C[NH:1][N:2]1CCN[CH2:3][CH:4]1C>>C[C:4]1=[N:2]CCN[CH2:3]1.C[NH2:1]
broken N1–N2, C3–H5, C4–H6; formed N1–H5, C3–H6
reaction energy -6.7 kcal/mol

C1NC[NH:3][CH:2]1[OH:1]>>C(NC[NH2:3])[CH:2]=[O:1]
broken O1–H4, C2–N3; formed N3–H4
reaction energy 6.6 kcal/mol

C1NC[NH:3][CH:2]1[OH:1]>>C1NC[N:3]=[CH:2]1.[OH2:1]
broken O1–C2, N3–H4; formed O1–H4
reaction energy 9.9 kcal/mol

OC1C[NH:1][CH2:2][NH:3]1>>OC(C[NH2:1])[N:3]=[CH2:2]
broken N1–C2, N3–H4; formed N1–H4
reaction energy 6.9 kcal/mol

OC1C[NH:1][CH2:2][NH:3]1>>OC(C[N:1]=[CH2:2])[NH2:3]
broken N1–H4, C2–N3; formed N3–H4
reaction energy 6.6 kcal/mol

C1N[CH:2]([OH:1])[CH2:3]N1>>C(N[CH:2]=[O:1])N[CH3:3]
broken O1–H4, C2–C3; formed C3–H4
reaction energy -8.0 kcal/mol

C=C1CC1[N:2]=[O:3].FC(F)(Cl)[SH:1]>>C=C1CC1[N:2]([S:1]C(F)(F)Cl)[OH:3]
broken S1–H4; formed S1–N2, H4–O3
reaction energy -13.7 kcal/mol

FC(F)(Cl)[SH:1].O=NC1C[C:3]1=[CH2:2]>>O=N[C@H]1C[C@@:3]1([S:1]C(F)(F)Cl)[CH3:2]
broken S1–H4; formed S1–C3, H4–C2
reaction energy -36.3 kcal/mol

FC(F)(Cl)[SH:1].O=NC1C[C:3]1=[CH2:2]>>O=N[C@H]1C[C@@H:3]1[CH2:2][S:1]C(F)(F)Cl
broken S1–H4; formed S1–C2, H4–C3
reaction energy -35.6 kcal/mol

CCC(/C(C)=C\[NH2:2])=[C:1]=S>>CCC1=[C:1]([S-])[NH2+:2]C=C1C
formed C1–N2
reaction energy -2.0 kcal/mol

CCC(/C(C)=C\[NH2:2])=[C:1]=S>>CC/C(=C(\C)C=[NH:2])[CH:1]=S
broken N2–H3; formed C1–H3
reaction energy -4.2 kcal/mol

CCC(=[C:1]=[S:2])/[C:3](C)=C\[NH2:4]>>CCC1=[C:1]([SH:2])[C:3]1(C)C=[NH:4]
broken N4–H5; formed C1–C3, S2–H5
reaction energy 24.6 kcal/mol

B/C(=C(\CC)[O:2][OH:3])[SH:1]>>B/C(=C(\CC)[O-:2])[SH+:1][OH:3]
broken O2–O3; formed S1–O3
reaction energy -51.0 kcal/mol

CC[C@@](C)([C@@H](C)[C:1](CC)=[O:2])[NH2:3]>>CC[C@@]1(C)[C@@H](C)[C@@:1](CC)([OH:2])[NH:3]1
broken N3–H4; formed C1–N3, O2–H4
reaction energy 11.7 kcal/mol

CC[C@](C)(N)[C@@H](C)C([CH2:1]C)=[O:2]>>CC[C@](C)(N)[C@@H](C)/C(=[CH:1]/C)[OH:2]
broken C1–H3; formed O2–H3
reaction energy 6.4 kcal/mol

CCC(=O)[C@@H](C)[C@:1](CC)([CH3:2])[NH2:3]>>CCC(=O)C(C)[C:1](CC)=[NH:3].[CH4:2]
broken C1–C2, N3–H4; formed C2–H4
reaction energy 12.7 kcal/mol

CC[C@](C)(N)[C@@H](C)[C:3](=O)[CH2:2][CH3:1]>>CC[C@](C)(N)[C@@H](C)[CH:3]=O.[CH2:1]=[CH2:2]
broken C1–H4, C2–C3; formed C3–H4
reaction energy 33.5 kcal/mol